Computed reactions, easiest found (gas phase, no zero-point energy; reactants and products apart)

CCCC(OC)OC(=S)Cl

| product | barrier (kJ/mol) | reaction energy (kJ/mol) | kind |
|---|---|---|---|
| CCCC(Cl)OC.O=C=S | 91 ± 3 | -93 ± 3 |  |
| CCCC=O.CSC(=O)Cl | 253 ± 3 | -45 ± 3 |  |
| CC/C=C\OC(=S)Cl.CO | 314 ± 3 | 102 ± 3 | loss of methanol |
| CCCC(=S)Cl.COC=O | 353 ± 3 | -9 ± 3 |  |
| COC(O)CCCC(=S)Cl | 400 ± 3 | -11 ± 3 |  |

* * *

CC1=CCC(Cl)O1

| product | barrier (kJ/mol) | reaction energy (kJ/mol) | kind |
|---|---|---|---|
| Cc1ccco1.Cl | 162 ± 2 | 15 ± 2 | loss of hydrogen chloride |
| CC(=O)[C@@H]1C[C@H]1Cl | 260 ± 9 | 32 ± 2 | [1,3] shift of a group |
| C=C=CCC(O)Cl | 351 ± 2 | 113 ± 2 |  |

* * *

C=CC(F)(Cl)OCO

| product | barrier (kJ/mol) | reaction energy (kJ/mol) | kind |
|---|---|---|---|
| C=CC(=O)F.OCCl | 195 ± 2 | -14 ± 2 |  |
| C=CC(O)(F)Cl.C=O | 214 ± 2 | 61 ± 2 | loss of formaldehyde |
| C/C=C(\F)Cl.O=CO | 216 ± 2 | -15 ± 2 | loss of formic acid |
| C=C=C(F)OCO.Cl | 223 ± 2 | 166 ± 2 | loss of hydrogen chloride |
| C[C@@H]1OCO[C@]1(F)Cl | 244 ± 3 | -47 ± 2 |  |
| FC1(Cl)CCOCO1 | 282 ± 2 | -58 ± 2 |  |
| C=O.OC/C=C(\F)Cl | 293 ± 2 | 114 ± 2 | loss of formaldehyde |

* * *

C=CC1CNO1.CC/N=C1\NS1

| product | barrier (kJ/mol) | reaction energy (kJ/mol) | kind |
|---|---|---|---|
| C/C=N/[C@@]1([C@@H](C)[C@@H]2CNO2)NS1 | 156 ± 4 | -160 ± 4 | addition |